Computed reactions, easiest found (gas phase, electronic energies; products apart; closed-shell steps only; machine-learned potential)

reaction, reaction energy, barrier (kcal/mol)
C=C1N=C(F)CC(C)N1 -> C=CC/C(F)=N\C(C)=N | 13 ± 1 | 57 ± 1
C=C1N=C(F)CC(C)N1 -> C=C1[N-]C(F)=CC(C)[NH2+]1 | 39 ± 1 | 59 ± 1
C=C1N=C(F)CC(C)N1 -> CC1=NC(C)CC(F)=N1 | -7 ± 1 | 63 ± 1
C=C1N=C(F)CC(C)N1 -> C=C=NC(=C)F.CC=N | 58 ± 1 | 65 ± 1
C=C1N=C(F)CC(C)N1 -> CC1=NC(F)=CC(C)N1 | -4 ± 1 | 66 ± 1
C=C1N=C(F)CC(C)N1 -> C=C1[N-]C(F)CC(C)=[NH+]1 | 34 ± 1 | 74 ± 1
C=C1N=C(F)CC(C)N1 -> C=C1N[C@H](C)[C@H]2[C@H](F)N12 | 28 ± 1 | 77 ± 2
C=C1N=C(F)CC(C)N1 -> CC1=[NH+][C-](C)N=C(F)C1 | 23 ± 1 | 80 ± 1
C=C1N=C(F)CC(C)N1 -> C=C=NC(C)CC(=N)F | 23 ± 1 | 91 ± 1
CC[C@H](CON)[C@@](O)(Cl)CN -> CCC(CON)C(=O)CN.Cl | 13 ± 1 | 31 ± 1
CC[C@H](CON)[C@@](O)(Cl)CN -> CC[C@H](C=O)[C@@](O)(Cl)CN.N | -30 ± 1 | 62 ± 2
CC[C@H](CON)[C@@](O)(Cl)CN -> CCC(CON)C(=O)Cl.CN | 13 ± 1 | 102 ± 1
CO[C@H]1NC=CO[C@]1(C)O -> COC(NCC=O)C(C)=O | 4 ± 1 | 42 ± 1
CO[C@H]1NC=CO[C@]1(C)O -> COC(N/C=C\O)C(C)=O | 8 ± 1 | 49 ± 1
CO[C@H]1NC=CO[C@]1(C)O -> CC1(O)C=NC=CO1.CO | 17 ± 1 | 57 ± 1
CO[C@H]1NC=CO[C@]1(C)O -> C=C1OC=CNC1OC.O | 24 ± 1 | 70 ± 1
C[C@H]1C[C@H](S)C[C@H]1O -> C[C@H]1CC=C[C@H]1O.S | 19 ± 1 | 66 ± 1
C[C@H]1C[C@H](S)C[C@H]1O -> C[C@@H](O)[C@@H](C)CC=S | 14 ± 1 | 76 ± 1
C[C@H]1C[C@H](S)C[C@H]1O -> CC(C)C(O)CC=S | 14 ± 1 | 76 ± 1
C[C@H]1C[C@H](S)C[C@H]1O -> C[C@@H](S)C[C@H](C)C=O | 6 ± 1 | 84 ± 1
C[C@H]1C[C@H](S)C[C@H]1O -> C[C@@]1(O)CC[C@@H](S)C1 | -2 ± 1 | 92 ± 1
CSC(C)/C(C)=C(\C)O -> C/C=C(\C)C(C)(O)SC | 0 ± 1 | 60 ± 2
CSC(C)/C(C)=C(\C)O -> C=C/C(C)=C(\C)O.CS | 20 ± 1 | 60 ± 2
CSC(C)/C(C)=C(\C)O -> CS[C@H](C)[C@@H](C)C(C)=O | -11 ± 1 | 60 ± 1
CSC(C)/C(C)=C(\C)O -> C=C=C(C)C(C)SC.O | 27 ± 1 | 82 ± 1
CSC(C)/C(C)=C(\C)O -> C.CSC(C)C(C)=C=O | 14 ± 1 | 93 ± 1
CC[C@H](N)[C@H](C(C)=S)C(O)=S -> CCC(N)/C=C(/C)S.O=C=S | -7 ± 1 | 24 ± 1
CC[C@H](N)[C@H](C(C)=S)C(O)=S -> CCC(N)/C=C(\C)S.O=C=S | -6 ± 1 | 39 ± 1
CC[C@H](N)[C@H](C(C)=S)C(O)=S -> CCC(N)CC(C)=S.O=C=S | -10 ± 1 | 80 ± 1